Calculated reactions, lowest barriers found (gas phase, electronic energies; reactants and products apart; closed-shell steps only)

# O=C1[BH2-][SH+]C1.O=NC(S)CO
1. OC/C(S)=N/OC1(O)[BH2-][SH+]C1; energy change -136 ± 3 kJ/mol, barrier 88 ± 3 kJ/mol  (addition)

# CS[SiH2]CC1=C(C)C(F)N=C1
1. CS[SiH2]CC1=CN=C(F)C1C; energy change -10 ± 3 kJ/mol, barrier 139 ± 3 kJ/mol  ([1,5] hydrogen shift)
2. CS[SiH2]CC1=CN=CC1(C)F; energy change 27 ± 3 kJ/mol, barrier 206 ± 3 kJ/mol  ([1,5] shift of a group)
3. CS[Si@@H]1C[C@@]12C=N[C@H](F)[C@@H]2C; energy change 53 ± 3 kJ/mol, barrier 224 ± 3 kJ/mol
4. C=C1C(C[SiH2]SC)=CNC1F; energy change 12 ± 3 kJ/mol, barrier 355 ± 3 kJ/mol  ([1,5] hydrogen shift)

# CCOC1C=CN1CC
1. CC/N=C/C=C/OCC; energy change -92 ± 3 kJ/mol, barrier 76 ± 3 kJ/mol  (ring opening)
2. C=C.CCOC1CC=N1; energy change 64 ± 3 kJ/mol, barrier 237 ± 3 kJ/mol  (loss of ethylene)
3. CCN1C[C@@H]2CCO[C@@H]21; energy change -98 ± 3 kJ/mol, barrier 400 ± 3 kJ/mol

# CC/C=C(/C)C(C)(O)Cl
1. CC/C=C(/C)C(C)=O.Cl; energy change 20 ± 3 kJ/mol, barrier 109 ± 3 kJ/mol  (loss of hydrogen chloride)
2. C=C(O)/C(C)=C\CC.Cl; energy change 67 ± 3 kJ/mol, barrier 139 ± 3 kJ/mol  (loss of hydrogen chloride)
3. C/C=C\C(C)=C(/C)O.Cl; energy change 61 ± 3 kJ/mol, barrier 175 ± 3 kJ/mol  (loss of hydrogen chloride)
4. CCCC(C)(Cl)C(C)=O; energy change -55 ± 3 kJ/mol, barrier 244 ± 3 kJ/mol
5. C=C(Cl)/C(C)=C\CC.O; energy change 60 ± 3 kJ/mol, barrier 305 ± 3 kJ/mol  (loss of water)

# CC1=C(C)[C@H]2[C@@H]1N2C=O
1. CC1=C[C@@H]2N=CO[C@]12C; energy change -137 ± 3 kJ/mol, barrier 61 ± 3 kJ/mol  ([3,3] sigmatropic shift)
2. CC1=C[C@@H](N=C=O)[C@@H]1C; energy change -169 ± 3 kJ/mol, barrier 123 ± 3 kJ/mol
3. Cc1cn(C=O)cc1C; energy change -287 ± 3 kJ/mol, barrier 123 ± 9 kJ/mol  (ring opening)
4. C=C1[C@@H]2[C@H]3N2[C@@H](O)[C@@]13C; energy change 33 ± 3 kJ/mol, barrier 210 ± 3 kJ/mol

# CN1OCC1=O.CP/C=C(\C)O
1. CNOCC(=O)P(C)/C=C(\C)O; energy change -75 ± 4 kJ/mol, barrier 153 ± 4 kJ/mol

# N/C=C1\CN=C(O)C1
1. N/C=C1\CNC(=O)C1; energy change -46 ± 2 kJ/mol, barrier 167 ± 2 kJ/mol  ([1,3] hydrogen shift)
2. N=C[C@@]12CN[C@]1(O)C2; energy change 180 ± 2 kJ/mol, barrier 291 ± 2 kJ/mol
3. N=CC1CN=C(O)C1; energy change -4 ± 2 kJ/mol, barrier 293 ± 2 kJ/mol  ([1,3] hydrogen shift)
4. C=C(C=N)CC(=N)O; energy change 20 ± 2 kJ/mol, barrier 305 ± 2 kJ/mol
5. C/C(=C/N)CN=C=O; energy change 1 ± 2 kJ/mol, barrier 342 ± 2 kJ/mol

# C[SiH2]O/C(C[SiH3])=C(/N)C(C)C
1. C[SiH2]OC(C[SiH2-])C(=[NH2+])C(C)C; energy change 226 ± 9 kJ/mol, barrier 265 ± 9 kJ/mol  ([1,3] hydrogen shift)
2. C[SiH2]O[C@@]1(C[SiH3])N[C@@H]1C(C)C; energy change 39 ± 3 kJ/mol, barrier 307 ± 3 kJ/mol
3. C[SiH2]OC(C[SiH3])C(=N)C(C)C; energy change -14 ± 3 kJ/mol, barrier 312 ± 3 kJ/mol
4. C[SiH2]O/C(C[SiH3])=C(/[NH3+])[C-](C)C; energy change 302 ± 3 kJ/mol, barrier 337 ± 3 kJ/mol  ([1,3] hydrogen shift)